Calculated start, saddle point and product (gas phase, no zero-point energy; from a machine-learned potential, ±0.6 kcal/mol)

C=N/C([SiH2][SiH2]C)=C(\F)CC → CCC1(F)CN=C1[SiH2][SiH2]C (ring closure (ring of 4))

Reactant (Å):
C -1.500 0.378 -2.415
N -1.880 0.343 -1.202
C -0.962 -0.136 -0.233
Si -0.492 1.093 1.102
Si 1.519 2.111 0.512
C 1.367 2.901 -1.179
C -0.550 -1.411 -0.227
F -1.000 -2.261 -1.184
C 0.301 -2.108 0.774
C -0.514 -3.032 1.678
H -2.199 0.726 -3.167
H -0.504 0.070 -2.735
H -0.388 0.421 2.416
H -1.581 2.088 1.163
H 1.906 3.124 1.520
H 2.578 1.075 0.488
H 1.140 2.147 -1.934
H 0.566 3.640 -1.191
H 2.294 3.398 -1.463
H 0.835 -1.368 1.369
H 1.055 -2.683 0.233
H 0.135 -3.556 2.376
H -1.048 -3.774 1.086
H -1.243 -2.459 2.247

Transition state (Å), 47 kcal/mol above it:
C -1.048 -0.193 -2.358
N -1.663 0.544 -1.380
C -1.114 0.036 -0.281
Si -0.785 1.075 1.251
Si 1.242 2.178 0.924
C 1.190 3.102 -0.702
C -0.732 -1.325 -0.579
F -1.762 -2.183 -0.881
C 0.357 -2.068 0.126
C -0.144 -2.895 1.311
H -1.594 -0.449 -3.262
H 0.025 -0.113 -2.448
H -0.754 0.216 2.455
H -1.901 2.037 1.352
H 1.524 3.101 2.047
H 2.322 1.163 0.897
H 0.982 2.417 -1.524
H 0.403 3.855 -0.692
H 2.139 3.600 -0.901
H 1.105 -1.340 0.448
H 0.848 -2.723 -0.596
H 0.689 -3.400 1.796
H -0.857 -3.645 0.981
H -0.634 -2.262 2.049

Product (Å), at 2 kcal/mol:
C -0.887 -0.763 -2.343
N -1.050 0.548 -1.641
C -1.061 -0.020 -0.472
Si -1.284 0.851 1.183
Si 0.664 2.083 1.532
C 0.850 3.329 0.152
C -0.750 -1.428 -0.958
F -1.726 -2.368 -0.671
C 0.603 -2.000 -0.609
C 0.744 -2.348 0.865
H -1.792 -1.045 -2.874
H -0.023 -0.807 -3.007
H -1.519 -0.176 2.217
H -2.469 1.726 1.085
H 0.635 2.738 2.858
H 1.799 1.129 1.524
H 0.750 2.833 -0.813
H 0.072 4.090 0.217
H 1.819 3.824 0.194
H 1.361 -1.273 -0.907
H 0.748 -2.890 -1.224
H 1.713 -2.805 1.057
H -0.031 -3.046 1.174
H 0.670 -1.459 1.493

Changing bonds at start, saddle and product (Å; atoms numbered as listed): C1–C7 2.98, 2.13, 1.54


C=NC(=O)C1=C(O)C1 → C=[NH+]C(=O)C1=C([O-])C1 ([1,5] hydrogen shift)

Reactant (Å):
C -0.046 -0.710 2.670
N 0.110 0.036 1.650
C 0.691 -0.630 0.513
O 1.522 -1.505 0.604
C 0.181 -0.085 -0.718
C -0.497 0.854 -1.311
O -1.225 1.955 -1.272
C 0.152 -0.087 -2.248
H 0.226 -1.764 2.664
H -0.457 -0.278 3.574
H -1.335 2.201 -0.345
H 1.034 0.234 -2.795
H -0.452 -0.832 -2.758

Transition state (Å), 14 kcal/mol above it:
C -0.049 -0.009 2.473
N -0.164 0.114 1.217
C 0.514 -0.918 0.331
O 1.308 -1.687 0.810
C -0.005 -0.631 -0.945
C -0.551 0.553 -1.233
O -0.985 1.571 -0.609
C 0.076 -0.135 -2.398
H 0.497 -0.858 2.874
H -0.491 0.732 3.126
H -0.710 1.030 0.504
H 1.011 0.254 -2.791
H -0.550 -0.629 -3.132

Product (Å), at 6 kcal/mol:
C -0.030 -0.188 2.571
N -0.148 0.068 1.330
C 0.504 -0.841 0.277
O 1.120 -1.790 0.714
C 0.165 -0.258 -0.916
C -0.530 0.834 -1.384
O -1.193 1.823 -1.127
C 0.118 -0.064 -2.416
H 0.547 -1.070 2.820
H -0.487 0.451 3.310
H -0.670 0.873 0.977
H 1.015 0.277 -2.923
H -0.509 -0.727 -3.005

Bond lengths, start to saddle to product (Å; atoms in order): O7–H11 0.97, 1.27, 2.37; N2–H11 3.28, 1.28, 1.02


C=C/C(=N\O)OCCl → C/C=C(\N=O)OCCl ([1,5] hydrogen shift)

Reactant (Å):
C -1.220 -0.213 -2.064
C -1.238 -0.052 -0.738
C -0.034 -0.064 0.108
N 0.941 -0.892 0.130
O 0.889 -1.951 -0.770
O -0.044 0.951 1.006
C 1.053 0.965 1.897
Cl 0.808 2.332 2.979
H -2.137 -0.175 -2.632
H -0.297 -0.352 -2.608
H -2.166 0.140 -0.216
H 0.006 -1.962 -1.167
H 1.985 1.109 1.360
H 1.086 0.053 2.484

Transition state (Å), 34 kcal/mol above it:
C -1.071 -0.654 -1.979
C -1.120 0.120 -0.800
C 0.009 0.201 0.029
N 0.849 -0.830 0.097
O 0.953 -1.621 -0.913
O -0.003 1.093 1.046
C 0.994 0.895 2.025
Cl 0.920 2.278 3.113
H -2.023 -0.962 -2.394
H -0.342 -0.368 -2.732
H -2.062 0.409 -0.347
H -0.261 -1.530 -1.552
H 1.982 0.863 1.575
H 0.804 -0.006 2.598

Product (Å), at 14 kcal/mol:
C -0.988 -0.150 -2.078
C -0.955 0.055 -0.602
C -0.036 -0.408 0.261
N 1.118 -1.199 -0.025
O 1.366 -1.333 -1.212
O -0.210 -0.233 1.610
C 0.819 0.460 2.240
Cl 0.760 2.213 1.861
H -1.942 0.179 -2.479
H -0.191 0.412 -2.566
H -1.753 0.621 -0.142
H -0.826 -1.194 -2.340
H 1.798 0.109 1.930
H 0.669 0.359 3.307

Bond lengths, start to saddle to product (Å; atoms in order): O5–H12 0.97, 1.37, 2.47; C1–H12 2.32, 1.27, 1.09